Reactions found by calculation (electronic energies, gas phase; relative to separate molecules; ±0.02 eV)

C1OC1[C:2]1=[CH:1]CC1.[ClH:3] → C1OC1[C:2]1([Cl:3])CC[CH2:1]1 (addition): broken Cl3–H4; formed C1–H4, C2–Cl3; barrier 1.45 eV, ΔE -1.02 eV

C1OC1[C:2]1=[CH:1]CC1.[ClH:3] → C1O[C@@H]1[C@H:2]1CC[C@@H:1]1[Cl:3] (addition): broken Cl3–H4; formed C1–Cl3, C2–H4; barrier 1.67 eV, ΔE -1.03 eV